Computed reactions, easiest found (gas phase, no zero-point energy; reactants and products apart; ±0.8 kcal/mol)

**CNNC(C)=S.ClCC1=CC1**

| product | barrier (kcal/mol) | reaction energy (kcal/mol) | kind |
|---|---|---|---|
| CN/N=C(/C)SC1(CCl)CC1 | 28.7 | -43.1 | addition |
| C[NH2+]/N=C(/C)[S-].ClC=C1CC1 | 32.4 | -7.7 |  |
| CNN[C@H](C)S[C@H]1C=C1CCl | 33.0 | -3.5 | addition |